Loss of ethanol: 4 computed examples (gas phase, no zero-point energy; products apart; closed-shell steps only)

barrier, reaction energy in kJ/mol
CCC#CCCC(N)CCO | CCC#CC/C=C/N.CCO | 451 ± 3 | 90 ± 3
CCO/C(O)=C(\C)OC | CCO.COC(C)=C=O | 203 ± 2 | 103 ± 2
CO[C@H](C)C[C@H](O)[C@H](C)O | CCO.COC(C)CC=O | 436 ± 2 | 88 ± 2
CCO[C@](C)(O)[C@](C)(O)Cl | CC(=O)C(C)(O)Cl.CCO | 208 ± 3 | 50 ± 3